Lowest calculated barriers found (gas phase, electronic energies; products apart; ±0.8 kcal/mol)

reactant: C=C(F)[C@@H](O)S[C@@H](NC)SN
product: C/N=C/SN.C=C(F)C(O)S
barrier: 39.0 kcal/mol
reaction energy: 14.8 kcal/mol

reactant: C=C(F)[C@@H](O)S[C@@H](NC)SN
product: C/C(F)=C/O.CNC(=S)SN
barrier: 40.2 kcal/mol
reaction energy: -8.5 kcal/mol

reactant: C=C(F)[C@@H](O)S[C@@H](NC)SN
product: C=C(F)C=O.CNC(S)SN
barrier: 47.3 kcal/mol
reaction energy: 16.5 kcal/mol

reactant: C=C(F)[C@@H](O)S[C@@H](NC)SN
product: CN[C@@H](SN)S[C@@H]1O[C@]1(C)F
barrier: 74.1 kcal/mol
reaction energy: 4.8 kcal/mol

reactant: C=C(F)[C@@H](O)S[C@@H](NC)SN
product: C#C[C@@H](O)S[C@@H](NC)SN.F
barrier: 77.8 kcal/mol
reaction energy: 32.3 kcal/mol